Computed reactions, easiest found (gas phase, electronic energies; ±3 kJ/mol)

Reactions of C/C=C(\S)N(O)C1=NCC1
→ C/C=C(\[S-])N(O)C1=[NH+]CC1: reaction energy +5 kJ/mol, activation energy 37 kJ/mol
→ C=NC(=C)N(O)/C(S)=C/C: reaction energy +15 kJ/mol, activation energy 165 kJ/mol
→ C[C@@H]1C(S)=N[C@]2(O)CCN12: reaction energy -235 kJ/mol, activation energy 199 kJ/mol